Computed reactions, easiest found (electronic energies, gas phase; reactants and products apart; closed-shell steps only)

**CC[C@@]1(O)OC=N[C@@H]1O**
- CC[C@@]1(O)OC=[NH+][C@@H]1[O-]: Ea = 188 ± 3 kJ/mol, energy change 90 ± 3 kJ/mol
- CCC(O)(C=O)OC=N: Ea = 236 ± 3 kJ/mol, energy change 44 ± 3 kJ/mol


**C=CSB(C)C.C=NC(C)SN**
- CB(C)SCC/C=N\C(C)SN: Ea = 232 ± 4 kJ/mol, energy change -104 ± 4 kJ/mol


**CC(CCN)P(C)CF**
- C=P(C)(F)C(C)CCN: Ea = 256 ± 3 kJ/mol, energy change -56 ± 3 kJ/mol
- C=CC(C)P(C)CF.N: Ea = 298 ± 3 kJ/mol, energy change 48 ± 3 kJ/mol
- C=CCCN.CPCF: Ea = 306 ± 3 kJ/mol, energy change 110 ± 3 kJ/mol
- C=N.CC(C)P(C)CF: Ea = 348 ± 9 kJ/mol, energy change 87 ± 3 kJ/mol


**C/N=N\CS.CC1(C#N)CC1**
- CN(/N=C/S)C(=N)C1(C)CC1: Ea = 153 ± 3 kJ/mol, energy change -84 ± 3 kJ/mol
- C=NN(CS)C(=N)C1(C)CC1: Ea = 169 ± 3 kJ/mol, energy change -92 ± 3 kJ/mol


**C/C=N/CON.CC1C(N)=C1P**
- C[C@@H]1C(=N)[C@@]1(P)[C@@H](C)NCON: Ea = 98 ± 4 kJ/mol, energy change -105 ± 4 kJ/mol
- C[C@@H](/N=C/ON)[C@@]1(N)[C@H](P)[C@@H]1C: Ea = 103 ± 4 kJ/mol, energy change -195 ± 4 kJ/mol


**CC1CCSC1.S=C1C2=C(B2)ON1Cl**
- CC1CC[S+](C23[BH-]=C2C(=S)N(Cl)O3)C1: Ea = 21 ± 4 kJ/mol, energy change 17 ± 4 kJ/mol


**CS/C=C(\F)C(C)O**
- C=C/C(F)=C/SC.O: Ea = 287 ± 2 kJ/mol, energy change 42 ± 2 kJ/mol
- CSC[C@@]1(F)O[C@@H]1C: Ea = 293 ± 2 kJ/mol, energy change 16 ± 2 kJ/mol
- CS[C@@H]1[C@H](C)[C@]1(O)F: Ea = 305 ± 9 kJ/mol, energy change 21 ± 2 kJ/mol
- CSC=C=C(C)O.F: Ea = 327 ± 2 kJ/mol, energy change 81 ± 2 kJ/mol
- CC=O.CS/C=C\F: Ea = 333 ± 2 kJ/mol, energy change 70 ± 2 kJ/mol
- CS/C(F)=C/C(C)O: Ea = 452 ± 2 kJ/mol, energy change 6 ± 2 kJ/mol


**C/C=C1\C=C[SiH2]C1**
- CCC1=CC=[SiH]C1: Ea = 242 ± 2 kJ/mol, energy change 93 ± 2 kJ/mol
- C=CC1=CC[SiH2]C1: Ea = 317 ± 2 kJ/mol, energy change 1 ± 2 kJ/mol
- C[C@@H]1C2=C[C@H]1[SiH2]C2: Ea = 359 ± 2 kJ/mol, energy change 298 ± 2 kJ/mol